Computed reactant, transition state and product (gas phase, no zero-point energy; ±0.03 eV)

C=C(C)COC(=C)CP → C=C(C)CCC(=O)CP ([3,3] sigmatropic shift)

22
reactant, positions in Å
C 0.758 2.194 -0.899
C -0.323 1.609 -0.381
C -1.073 2.160 0.792
C -0.867 0.343 -0.979
O -1.058 -0.681 -0.004
C 0.067 -1.117 0.653
C -0.013 -1.336 1.966
C 1.277 -1.439 -0.167
P 1.074 -2.837 -1.376
H 1.142 3.123 -0.499
H 1.280 1.762 -1.743
H -1.070 1.445 1.615
H -2.116 2.342 0.529
H -0.631 3.093 1.136
H -0.226 -0.003 -1.795
H -1.865 0.512 -1.381
H -0.925 -1.120 2.502
H 0.823 -1.760 2.499
H 2.090 -1.714 0.503
H 1.623 -0.571 -0.730
H -0.141 -2.405 -1.952
H 0.428 -3.726 -0.489

22
transition state, 1.20 eV above the reactant
C 0.769 1.585 0.347
C -0.528 1.682 -0.115
C -1.621 2.191 0.781
C -0.861 0.879 -1.211
O -0.895 -0.828 -0.414
C 0.266 -1.039 0.109
C 0.607 -0.442 1.308
C 1.305 -1.715 -0.740
P 0.946 -3.493 -1.141
H 1.081 2.106 1.242
H 1.562 1.296 -0.330
H -2.087 1.361 1.317
H -2.401 2.689 0.209
H -1.235 2.896 1.515
H -0.100 0.653 -1.945
H -1.875 0.859 -1.580
H -0.179 -0.096 1.962
H 1.579 -0.621 1.749
H 2.289 -1.677 -0.271
H 1.379 -1.198 -1.703
H -0.413 -3.310 -1.467
H 0.663 -3.907 0.181

22
product, -0.94 eV relative to the reactant
C 0.863 1.148 0.494
C -0.320 1.600 -0.319
C -1.577 1.917 0.436
C -0.247 1.694 -1.649
O -1.129 -1.635 0.706
C -0.005 -1.220 0.531
C 0.554 -0.085 1.359
C 0.900 -1.769 -0.556
P 0.637 -3.535 -1.046
H 1.176 1.954 1.162
H 1.702 0.939 -0.172
H -1.998 1.015 0.881
H -2.326 2.353 -0.220
H -1.375 2.618 1.248
H 0.664 1.454 -2.180
H -1.094 2.020 -2.236
H -0.175 0.152 2.131
H 1.474 -0.421 1.843
H 1.948 -1.630 -0.286
H 0.734 -1.159 -1.449
H -0.768 -3.470 -1.136
H 0.612 -4.070 0.261

Changing bonds at start, saddle and product (Å; atoms numbered as listed): C4-O5 1.43, 1.88, 4.17; C1-C7 4.61, 2.25, 1.54